Computed activation energies (electronic energies, gas phase; relative to separate molecules; machine-learned potential, ±0.6 kcal/mol)

reaction, barrier (kcal/mol)
CC(O)NPN.C[SiH]1C=NC1 -> C/N=C\[Si@@H](C)O[C@@H](C)NPN | 26.9
CC(O)NPN.C[SiH]1C=NC1 -> C=NC[Si@@H](C)N(PN)[C@@H](C)O | 30.2
C/C=C(/C)BC(C)C -> B/C(C)=C\C.C=CC | 29.3
C/C=C(/C)BC(C)C -> C/C=C/CBC(C)C | 45.8
C/C=C(/C)BC(C)C -> CC(C)B1[C@@H](C)[C@@H]1C | 57.4
C/C=C(/C)BC(C)C -> BC(C)(C=C)C(C)C | 60.5
C=C1SCNC1(C)N -> C=NC(C)(N)C(=C)S | 43.4
C=C1SCNC1(C)N -> CC1(N)NCCC1=S | 49.0
C=C1SCNC1(C)N -> C=NC(C)(N)C(C)=S | 52.8
C=C1SCNC1(C)N -> C=C(SCN)C(C)=N | 59.9
C=C1SCNC1(C)N -> C[C@@]12NCS[C@]1(C)N2 | 72.0
C=C1SCNC1(C)N -> C=C(N)C(=C)SCN | 75.7